Easiest reactions found, calculated (electronic energies, gas phase; reactants and products apart; closed-shell steps only; machine-learned potential)

Reactant: FC1=CNCN1.N#CC1ONS1
Product: N=C([C@H]1NCN=C1F)[C@H]1ONS1
Barrier: 94 ± 4 kJ/mol
Reaction energy: -127 ± 4 kJ/mol

Reactant: FC1=CNCN1.N#CC1ONS1
Product: N=C([C@H]1ONS1)[C@]1(F)C=NCN1
Barrier: 106 ± 4 kJ/mol
Reaction energy: -136 ± 4 kJ/mol

Reactant: FC1=CNCN1.N#CC1ONS1
Product: FC1=NCN[C@H]1/N=C/[C@H]1ONS1
Barrier: 128 ± 4 kJ/mol
Reaction energy: -103 ± 4 kJ/mol

Reactant: FC1=CNCN1.N#CC1ONS1
Product: N=C(C1ONS1)N1C=C(F)NC1
Barrier: 187 ± 4 kJ/mol
Reaction energy: -95 ± 4 kJ/mol

Reactant: FC1=CNCN1.N#CC1ONS1
Product: N=C(C1ONS1)N1CNC=C1F
Barrier: 192 ± 4 kJ/mol
Reaction energy: -82 ± 4 kJ/mol


Reactant: Cc1cncp1Cl.OC(S)C#CP
Product: C[C@H]1C=N[C@H](PC#C[C@H](O)S)P1Cl
Barrier: 86 ± 4 kJ/mol
Reaction energy: -123 ± 4 kJ/mol

Reactant: Cc1cncp1Cl.OC(S)C#CP
Product: C[C@]1(C(=C=P)[C@@H](O)S)CN=CP1Cl
Barrier: 110 ± 4 kJ/mol
Reaction energy: -107 ± 4 kJ/mol

Reactant: Cc1cncp1Cl.OC(S)C#CP
Product: C=C1[C@H](/C(=C/P)[C@H](O)S)N=CP1Cl
Barrier: 128 ± 4 kJ/mol
Reaction energy: -130 ± 4 kJ/mol


Reactant: NC1(Cl)OC1=C=S
Product: N/C(Cl)=C(/[O-])C#[S+]
Barrier: 33 ± 9 kJ/mol
Reaction energy: -30 ± 9 kJ/mol

Reactant: NC1(Cl)OC1=C=S
Product: N/C(Cl)=C(\[O-])C#[S+]
Barrier: 41 ± 9 kJ/mol
Reaction energy: -75 ± 2 kJ/mol

Reactant: NC1(Cl)OC1=C=S
Product: [NH2+]=C(Cl)OC#C[S-]
Barrier: 131 ± 2 kJ/mol
Reaction energy: 64 ± 2 kJ/mol

Reactant: NC1(Cl)OC1=C=S
Product: Cl.N=C1OC1=C=S
Barrier: 150 ± 2 kJ/mol
Reaction energy: 76 ± 2 kJ/mol


Reactant: C=NC(O)O.CSC1=CNC1
Product: C=N[C@H](O)O[C@@H]1NC[C@H]1SC
Barrier: 137 ± 3 kJ/mol
Reaction energy: -92 ± 3 kJ/mol

Reactant: C=NC(O)O.CSC1=CNC1
Product: CSC1=CNC1N(C)C(O)O
Barrier: 195 ± 3 kJ/mol
Reaction energy: -104 ± 3 kJ/mol


Reactant: NCN(N)CCCCCF
Product: C=N.NNCCCCCF
Barrier: 238 ± 3 kJ/mol
Reaction energy: 96 ± 3 kJ/mol


Reactant: NC(=S)C(N)CO
Product: N=C(S)C(N)CO
Barrier: 172 ± 2 kJ/mol
Reaction energy: 58 ± 2 kJ/mol

Reactant: NC(=S)C(N)CO
Product: N[C@H]1CO[C@]1(N)S
Barrier: 218 ± 2 kJ/mol
Reaction energy: 109 ± 2 kJ/mol

Reactant: NC(=S)C(N)CO
Product: N/C(S)=C(\N)CO
Barrier: 252 ± 2 kJ/mol
Reaction energy: 71 ± 2 kJ/mol

Reactant: NC(=S)C(N)CO
Product: N[C@]1(S)N[C@@H]1CO
Barrier: 277 ± 2 kJ/mol
Reaction energy: 138 ± 2 kJ/mol

Reactant: NC(=S)C(N)CO
Product: CO.N=CC(N)=S
Barrier: 455 ± 2 kJ/mol
Reaction energy: 101 ± 2 kJ/mol


Reactant: CC(C)C1=NN1CN
Product: CC(C)N(C#N)CN
Barrier: 141 ± 9 kJ/mol
Reaction energy: -204 ± 2 kJ/mol

Reactant: CC(C)C1=NN1CN
Product: C=N.CC(C)C1=NN1
Barrier: 155 ± 2 kJ/mol
Reaction energy: 96 ± 2 kJ/mol

Reactant: CC(C)C1=NN1CN
Product: CC(C)C(=N)/N=C\N
Barrier: 156 ± 9 kJ/mol
Reaction energy: -237 ± 2 kJ/mol

Reactant: CC(C)C1=NN1CN
Product: CC1(C)C(=N)N1CN
Barrier: 228 ± 9 kJ/mol
Reaction energy: -88 ± 2 kJ/mol


Reactant: C#CN=C=O.SC1=C2CN2O1
Product: C=C(N=C=O)C12CN1OC2=S
Barrier: 32 ± 3 kJ/mol
Reaction energy: -421 ± 3 kJ/mol


Reactant: C#CO[C@]1(F)OCO[C@H]1CC
Product: C=C=O.CCC1=C(F)OCO1
Barrier: 175 ± 3 kJ/mol
Reaction energy: -1 ± 3 kJ/mol

Reactant: C#CO[C@]1(F)OCO[C@H]1CC
Product: C#COC(F)(OC)C(=O)CC
Barrier: 390 ± 9 kJ/mol
Reaction energy: 18 ± 3 kJ/mol


Reactant: CC(=N)C(S)C1=CC1
Product: C[C@]1(N)S[C@H]1C1=CC1
Barrier: 87 ± 2 kJ/mol
Reaction energy: -4 ± 2 kJ/mol

Reactant: CC(=N)C(S)C1=CC1
Product: CC(=N)C1SC12CC2
Barrier: 212 ± 2 kJ/mol
Reaction energy: -96 ± 2 kJ/mol


Reactant: C/C(=C(/N)P1O[C@H]1F)[C@@H](C)P
Product: C[C@@H](P)[C@@](C)(F)/C(N)=P\C=O
Barrier: 241 ± 3 kJ/mol
Reaction energy: 5 ± 3 kJ/mol

Reactant: C/C(=C(/N)P1O[C@H]1F)[C@@H](C)P
Product: CC(=C=N)C(C)P.FC1OP1
Barrier: 246 ± 3 kJ/mol
Reaction energy: 151 ± 3 kJ/mol

Reactant: C/C(=C(/N)P1O[C@H]1F)[C@@H](C)P
Product: C[C@H]1P[C@@]1(C)[C@@H](N)P1O[C@H]1F
Barrier: 282 ± 9 kJ/mol
Reaction energy: 10 ± 3 kJ/mol

Reactant: C/C(=C(/N)P1O[C@H]1F)[C@@H](C)P
Product: C.C/C(=C\P)C(=N)P1OC1F
Barrier: 300 ± 3 kJ/mol
Reaction energy: 68 ± 3 kJ/mol


Reactant: CN1[S+](C)[BH2-]C1(C)N
Product: C.CN1C(=N)[BH2-][S+]1C
Barrier: 354 ± 9 kJ/mol
Reaction energy: 25 ± 2 kJ/mol